[1,2] shift of a group, calculated reaction energy (electronic energies, gas phase; closed-shell steps only; machine-learned potential)

reaction energy in eV
CC(=S)[N+](=O)[O-] | CC(=S)ON=O | -0.39 ± 0.02
N[C@]1(C#CF)[C@@H]2C[C@@H]21 | NC1=C([C]F)[C@@H]2C[C@H]12 | -0.05 ± 0.03
CC(C)CC(C)(C)N=O | CC(C)=[N+]([O-])CC(C)C | -0.22 ± 0.03
C[C@@H]1CC[C@H]1SO | CC1CC[CH-][S+]1O | 0.49 ± 0.02
CC(=S)C#N | [C-]#[N+]C(C)=S | 0.83 ± 0.02
CC(C)N=S | C/C=[N+](\C)[S-] | -0.18 ± 0.09
CCN(C#COC)C(C)(C)C | CC[N+](=C=C(C)[O-])C(C)(C)C | -1.16 ± 0.03
O=[N+]([O-])CC=S | O=NOCC=S | 0.05 ± 0.02
OCCC1COCNO1 | [O-][NH+]1COCC1CCO | 0.80 ± 0.03
CC1(C#CSCl)CC1 | CC([C]SCl)=C1CC1 | 0.47 ± 0.02
[BH3-][N+](C)(C)/C=C/N | [BH3-]N(C)C(C)C=[NH2+] | 2.13 ± 0.09
CC(=O)C=[N+]([O-])[O-] | C/C([O-])=C/ON=O | 1.12 ± 0.02